Computed reactions, easiest found (electronic energies, gas phase; reactants and products apart; closed-shell steps only; from a machine-learned potential)

From O=C1COCC=C1Cl

| product | barrier (kJ/mol) | reaction energy (kJ/mol) | kind |
|---|---|---|---|
| OC1=COCC=C1Cl | 309 ± 2 | +51 ± 2 | [1,3] hydrogen shift |
| OC1=C(Cl)C=COC1 | 344 ± 2 | +14 ± 2 | [1,5] hydrogen shift |
| Cl[C@]12O[C@]13COC[C@@H]23 | 360 ± 3 | +309 ± 2 |  |
| ClC1=C2COCC1O2 | 385 ± 2 | +294 ± 2 | ring closure (ring of 4) |
| Cl.O=C1C#CCOC1 | 390 ± 2 | +275 ± 2 | loss of hydrogen chloride |

* * *

From CN/N=C(/F)Cl.O=C1NNN1

| product | barrier (kJ/mol) | reaction energy (kJ/mol) | kind |
|---|---|---|---|
| CN(/N=C(/F)Cl)C1(O)NNN1 | 173 ± 3 | +19 ± 3 | addition |

* * *

From C#C/C(C)=C(/NC)C(C)N

| product | barrier (kJ/mol) | reaction energy (kJ/mol) | kind |
|---|---|---|---|
| C=C=C(C)/C(NC)=C(\C)N | 216 ± 3 | -4 ± 3 | [1,5] hydrogen shift |
| CN/C(=C(/C)N)C1(C)C=C1 | 258 ± 9 | +97 ± 3 |  |
| C=C=C(C)[C@]1(NC)N[C@@H]1C | 269 ± 9 | +60 ± 3 |  |
| C#C/C(C)=C/NC.C=CN | 350 ± 9 | +99 ± 3 |  |
| C=C=C(C)[C@]1([C@@H](C)N)CN1 | 374 ± 3 | +39 ± 3 |  |

* * *

From C=CC(OC(=O)CC(F)F)[N+](=O)[O-]

| product | barrier (kJ/mol) | reaction energy (kJ/mol) | kind |
|---|---|---|---|
| O=NOC/C=C/OC(=O)CC(F)F | 165 ± 4 | +6 ± 4 | [2,3] sigmatropic shift |
| C=CC=O.O=NOC(=O)CC(F)F | 175 ± 4 | +55 ± 4 |  |
| C=CC(ON=O)OC(=O)CC(F)F | 237 ± 4 | -8 ± 4 | [1,2] shift of a group |
| C=CC=O.O=C=CC(F)F.O=NO | 240 ± 4 | +186 ± 4 |  |
| C=C/C(OC(=O)CC(F)F)=[N+](/[O-])O | 271 ± 4 | +46 ± 4 | [1,3] hydrogen shift |
| C=C/C(OC(=O)CC(F)F)=[N+](\[O-])O | 293 ± 4 | +50 ± 4 | [1,3] hydrogen shift |

* * *

From C=C(/C=C/C1CO1)S(C)=O

| product | barrier (kJ/mol) | reaction energy (kJ/mol) | kind |
|---|---|---|---|
| C=C(C=C=CCO)S(C)=O | 318 ± 3 | -6 ± 3 |  |

* * *

From C=CC(F)OC(=O)Cc1ccncc1

| product | barrier (kJ/mol) | reaction energy (kJ/mol) | kind |
|---|---|---|---|
| O=C(Cc1ccncc1)OC/C=C/F | 190 ± 4 | +17 ± 4 | [3,3] sigmatropic shift |
| C=C=CF.O=C(O)Cc1ccncc1 | 280 ± 4 | +146 ± 4 |  |
| C=CC(F)OC(=O)/C=C1/C=CN=CC1 | 387 ± 4 | +102 ± 4 | hydrogen shift |
| C=C[C@H](F)OC(=O)C[C@@]12[C@H]3[C@@H]1C=N[C@H]32 | 407 ± 4 | +262 ± 4 |  |

* * *

From C=C(/C=C\C#N)OC

| product | barrier (kJ/mol) | reaction energy (kJ/mol) | kind |
|---|---|---|---|
| COC1=CC(C#N)C1 | 198 ± 3 | +31 ± 2 | ring closure (ring of 4) |
| COC1=CC=C=NC1 | 256 ± 9 | +197 ± 2 | ring closure (ring of 6) |
| C=C(C=C=C=N)OC | 444 ± 2 | +159 ± 2 |  |

* * *

From C/N=C1\C[C@H]1[C@@](N)(Cl)SOO

| product | barrier (kJ/mol) | reaction energy (kJ/mol) | kind |
|---|---|---|---|
| C/N=C1\CC1C(=N)SOO.Cl | 69 ± 3 | +52 ± 3 | loss of hydrogen chloride |
| C=N/C(C)=C\C(N)(Cl)SOO | 258 ± 3 | -70 ± 3 |  |